Computed reactions, easiest found (electronic energies, gas phase; products apart; closed-shell steps only)

Start: FC[C@@]12CC[Si@@H]1S2

| product | reaction energy (kcal/mol) | barrier (kcal/mol) |
|---|---|---|
| C=C1CC[SiH](F)S1 | -75 ± 1 | 20 ± 1 |
| FCC1CC[Si-]=[S+]1 | -15 ± 1 | 28 ± 1 |
| FCC1=[S+][SiH-]CC1 | 19 ± 2 | 41 ± 2 |
| F/C=C1/CC[SiH]1S | -9 ± 1 | 48 ± 1 |

---

Start: C=C(Cl)C(N)(S)/C(C)=C/C

| product | reaction energy (kcal/mol) | barrier (kcal/mol) |
|---|---|---|
| C=C(Cl)C([NH3+])([S-])/C(C)=C/C | 16 ± 1 | 28 ± 1 |
| C=C(Cl)C(=N)/C(C)=C/C.S | 10 ± 1 | 36 ± 1 |
| C=C(Cl)[C@@]1(N)S[C@@]1(C)CC | -7 ± 1 | 50 ± 1 |
| C/C=C(\C)[C@@]1(N)S[C@]1(C)Cl | -11 ± 1 | 58 ± 1 |
| C/C(Cl)=C(/N)S.CC#CC | 23 ± 1 | 62 ± 1 |
| C#CCl.CC/C(C)=C(/N)S | 40 ± 1 | 72 ± 1 |

---

Start: C=C(C=O)C(=O)O

| product | reaction energy (kcal/mol) | barrier (kcal/mol) |
|---|---|---|
| C=C=CO.O=C=O | 21 ± 1 | 40 ± 1 |
| C=C1C(=O)OC1O | 17 ± 1 | 54 ± 1 |
| O=CC1=C(O)OC1 | 34 ± 1 | 59 ± 1 |
| C=CC=O.O=C=O | -4 ± 1 | 76 ± 1 |
| O=CC1=CC1(O)O | 61 ± 1 | 84 ± 1 |

---

Start: CC(C)C1CCCO1

| product | reaction energy (kcal/mol) | barrier (kcal/mol) |
|---|---|---|
| CC(C)=CCCCO | 9 ± 1 | 71 ± 1 |
| CC(C)/C=C/CCO | 11 ± 1 | 83 ± 1 |
| CC(C)/C=C\CCO | 11 ± 1 | 85 ± 1 |
| CC(C)CCCC=O | 1 ± 1 | 89 ± 2 |
| C=CC.CCCC=O | 24 ± 1 | 98 ± 1 |